[1,3] hydrogen shift, calculated (electronic energies, gas phase; closed-shell steps only; machine-learned potential)

(reaction energy, barrier; kcal/mol)
C=CC(=O)ONC | C=C=C(O)ONC | +43.5 ± 0.5 | 79.9 ± 0.5
N/C(O)=C/CCF | N=C(O)CCCF | -12.6 ± 0.5 | 60.5 ± 0.5
C=C(O)OC(=C)OC | C=C(OC)OC(C)=O | -25.1 ± 0.3 | 50.2 ± 0.3
COC1(N)CN[SiH2]N=C1N | COC1(N)CN[SiH2]NC1=N | +2.4 ± 0.7 | 48.6 ± 0.7
CCPC(=O)/N=C/NNC | CC/P=C(\[O-])N/C=[NH+]\NC | +21.4 ± 0.7 | 46.2 ± 0.7
C[C@@H]1C(=O)O[C@H]1CCCl | CC1=C(O)OC1CCCl | +33.0 ± 0.6 | 94.9 ± 0.6
CNCN(N)CN | CN[CH-]N([NH3+])CN | +66.9 ± 0.5 | 68.8 ± 0.5
C=C(N)[C@@H]1CC[SiH2][C@@H]1Cl | [CH-]=C([NH3+])[C@@H]1CC[SiH2][C@@H]1Cl | +72.0 ± 0.6 | 77.0 ± 0.6
CCPC(=O)/N=C/NNC | CCPC(=O)/N=[C-]/N[NH2+]C | +64.6 ± 0.7 | 66.0 ± 0.7
CC(N)(O)OCC=O | CC(N)(O)O/C=C/O | +10.6 ± 0.6 | 73.6 ± 0.6
C[C@@](Cl)(CCON)[C@@]1(N)CN1 | C[C@@](Cl)(CCON)[C@@]1([NH3+])[CH-]N1 | +71.0 ± 0.8 | 75.2 ± 0.8
CCCC(=O)P1CCC1 | CC/C=C(/O)P1CCC1 | +11.3 ± 0.6 | 69.6 ± 0.6
CCOC1(NN)CN1 | CCOC1([NH2+]N)[CH-]N1 | +68.7 ± 0.6 | 79.7 ± 0.6
CCCCC(CC=O)OC | CCCCC(/C=C/O)OC | +8.3 ± 0.4 | 68.7 ± 0.4
C=C(N)[C@@H]1CC[SiH2][C@@H]1Cl | C=C([NH3+])[C-]1CC[SiH2]C1Cl | +55.7 ± 0.7 | 69.8 ± 0.6